Loss of acetone: 5 computed examples (gas phase, electronic energies; products apart; closed-shell steps only; from a machine-learned potential)

barrier, reaction energy in eV
CCC(=O)OC(C)(C)O → CC(C)=O.CCC(=O)O: 0.82 ± 0.02, +0.43 ± 0.02
C#CC(C)(C)OC(C)C → C=C=C(C)C.CC(C)=O: 1.87 ± 0.02, -0.08 ± 0.02
CC(C)(F)OC(=O)S → CC(C)=O.O=C(F)S: 2.41 ± 0.02, +0.61 ± 0.02
C=CC(CC)(CF)C(C)(C)O → C/C=C(\CC)CF.CC(C)=O: 1.79 ± 0.03, +0.18 ± 0.03
C=C(NOC(C)C)N[SiH2]C → CC(C)=O.C[SiH2]NC(C)=N: 1.30 ± 0.03, -1.94 ± 0.03